Loss of methylamine, calculated reaction energy (gas phase, no zero-point energy; products apart; closed-shell steps only; ±0.02 eV)

(reaction energy; eV)
CC[C@@]1(C)O[C@]1(O)NC → CCC1(C)OC1=O.CN: 0.52
CCC(C)([SiH3])/C=N/NC → CCC(C)([SiH3])C#N.CN: -0.70
C/N=C(/C)CNC → C=NC(=C)C.CN: 0.73
CNCCC(N)N → C=CC(N)N.CN: 0.81